Calculated reactions (gas phase, no zero-point energy; relative to separate molecules; closed-shell steps only; from a machine-learned potential)

COC(Br)C#N.COC(C)N=S

| product | barrier (kcal/mol) | kind |
|---|---|---|
| COC(Br)=C=NSNC(C)OC | 22.7 ± 2.2 | addition |
| C/[O+]=C(/Br)C#N.COC(C)N[S-] | 25.1 ± 2.2 | hydrogen transfer between molecules |


O=[N+]([O-])OCC[SiH3]

| product | barrier (kcal/mol) | kind |
|---|---|---|
| C=C.O=[N+]([O-])O[SiH3] | 44.2 ± 0.5 | loss of ethylene |
| O=CC[SiH3].O=NO | 46.0 ± 0.5 |  |
| C=C[SiH3].O=[N+]([O-])O | 46.1 ± 0.5 |  |
| [O-][NH+]1OCC[SiH2]O1 | 55.2 ± 0.5 |  |


CC/[N+](=C1\[BH2-]O1)C(C)Cl

| product | barrier (kcal/mol) | kind |
|---|---|---|
| CCN([BH2-]C#[O+])C(C)Cl | 18.2 ± 0.6 |  |
| C=C/[N+](CC)=C1/[BH2-]O1.Cl | 45.0 ± 0.7 | loss of hydrogen chloride |
| BCCN(C=O)C(C)Cl | 48.8 ± 0.6 |  |
| B/C(O)=N\CC.C=CCl | 69.8 ± 0.6 |  |
| C=CCl.CC/[NH+]=C1\[BH2-]O1 | 88.0 ± 0.7 |  |


CC([SiH3])O[N+](=O)[O-]

| product | barrier (kcal/mol) | kind |
|---|---|---|
| CC(O[SiH3])ON=O | 28.8 ± 0.5 |  |
| CC=O.O=NO[SiH3] | 37.7 ± 0.5 | loss of acetaldehyde |
| CC(=O)[SiH3].O=NO | 41.4 ± 0.6 |  |
| C=C[SiH3].O=[N+]([O-])O | 46.0 ± 0.5 |  |


CP(C)Cl

| product | barrier (kcal/mol) | kind |
|---|---|---|
| C=PC.Cl | 62.7 ± 0.3 | loss of hydrogen chloride |
| CPCCl | 82.4 ± 0.3 |  |
| C=P(=C)Cl.[H][H] | 99.2 ± 0.3 | loss of hydrogen |
| CCPCl | 108.7 ± 2.0 |  |


NCO/C=C1\CCC1CS

| product | barrier (kcal/mol) | kind |
|---|---|---|
| C=N.O=C[C@@H]1CC[C@@H]1CS | 38.8 ± 0.7 |  |
| NCO[C@@H]1SC[C@@H]2CC[C@H]21 | 49.2 ± 2.1 |  |
| C=N.O/C=C1\CCC1CS | 50.7 ± 0.7 |  |
| NCOC[C@@]12CC[C@@H]1CS2 | 60.5 ± 2.1 |  |


CC(C)(C)/C=[O+]/CCCl

| product | barrier (kcal/mol) | kind |
|---|---|---|
| C[C+](C)CCOCCCl | 42.0 ± 0.6 |  |
| CC1(C)CC[O+]1CCCl | 43.4 ± 0.6 |  |
| CC(C)(C)COC[CH+]Cl | 52.2 ± 0.6 | [1,4] hydrogen shift |
| C=O.C[C+](C)C(C)CCl | 75.6 ± 0.6 | loss of formaldehyde |


C=C(Cl)C(N)F.CC1=C(O)NN1

| product | barrier (kcal/mol) | kind |
|---|---|---|
| CC1=C(O)NN1[C@@](C)(Cl)[C@@H](N)F | 50.9 ± 0.8 | addition |
| C=C(Cl)C(N)F.CC1NN=C1O | 66.3 ± 1.0 | hydrogen shift, carried by another molecule |


C=C(C#CN)C(N)N

| product | barrier (kcal/mol) | kind |
|---|---|---|
| C=C1[C-]=C(N)[NH2+]C1N | 30.4 ± 0.6 | ring closure (ring of 5) |
| C=C(C#CN)C=N.N | 62.3 ± 0.6 | loss of ammonia |
| CC(=C=C=N)C(N)N | 65.3 ± 0.6 | [1,5] hydrogen shift |
| C=C(C=C=N)C(N)N | 71.8 ± 0.6 |  |
| N=CC1=C(C(N)N)C1 | 73.3 ± 0.6 |  |


N#CCC1(O)C=CN1

| product | barrier (kcal/mol) | kind |
|---|---|---|
| N#CC/C(O)=C\C=N | 21.4 ± 0.6 | ring opening |
| N#CC/C(O)=C/C=N | 31.8 ± 0.6 | ring opening |
| N#CCC(=O)/C=C\N | 40.0 ± 0.6 |  |
| C=C=N.O=C1C=CN1 | 51.1 ± 0.6 |  |
| C=C=NC1C=C(O)N1 | 57.7 ± 0.6 | [3,3] sigmatropic shift |
| N#CC[C@@]1(O)[C@H]2CN21 | 79.1 ± 2.1 |  |


C#CC(S)C=C.C=c1ooc(=S)c1=C

| product | barrier (kcal/mol) | kind |
|---|---|---|
| C#C[C@@H](S)[C@H]1CCC2=C(OOC2=C)S1 | 14.4 ± 1.0 | [4+2] cycloaddition |
| C#C[C@@H](S)[C@H]1CCc2ooc(=S)c2C1 | 15.0 ± 1.0 | [4+2] cycloaddition |
| C#C[C@@H](S)[C@H]1CCc2c(ooc2=S)C1 | 15.9 ± 1.0 | [4+2] cycloaddition |
| C=CC(S)C1=CCc2c(ooc2=S)C1 | 16.0 ± 1.0 | [4+2] cycloaddition |
| C=CC(S)C1=CCc2ooc(=S)c2C1 | 17.8 ± 1.0 | [4+2] cycloaddition |


CCC/C(CO)=C(/C)CC

| product | barrier (kcal/mol) | kind |
|---|---|---|
| C=C.C=C(CO)C(C)CC | 60.3 ± 0.4 | loss of ethylene |
| C=O.CCC/C=C(/C)CC | 81.3 ± 2.0 | loss of formaldehyde |
| CC[C@@]1(C)CCC[C@H]1CO | 103.3 ± 0.4 |  |